[4+2] cycloaddition, calculated (gas phase, no zero-point energy; relative to separate molecules; closed-shell steps only; machine-learned potential)

(barrier; eV)
COCC1=CC(=O)OC1=O.Oc1ccccc1 | COC[C@@]12C(=O)OC(=O)[C@@H]1[C@@H]1C=C[C@H]2C(O)=C1 | 1.25 ± 0.03
CS(=O)(=O)C1=CC(=O)OC1=O.O=CO | CS1(=O)=C2C(=O)OC(=O)C2OC(O)O1 | 1.31 ± 0.04
C=CO.O=C1C=C(C2CCC2)C(=O)O1 | O=C1OC2=C(C3CCC3)[C@@H]1C[C@H](O)O2 | 2.49 ± 0.03
C=COC.O=C1C=C(C(F)(F)F)C(=O)O1 | CO[C@@H]1C[C@@]2(C(F)(F)F)C=C(OC2=O)O1 | 2.11 ± 0.05
C=CC(=C)C.O=C1C=C(Cl)C(=O)O1 | CC1=CC[C@@]2(Cl)C(=O)OC(=O)[C@H]2C1 | 0.62 ± 0.04
C=COC.O=C1C=C(CCl)C(=O)O1 | CO[C@@H]1COC2=C(CCl)[C@@H]1C(=O)O2 | 2.99 ± 0.04
C=CC=C.N#CC1=CC(=O)OC1=O | N#C[C@@]12CC=CC[C@@H]1C(=O)OC2=O | 0.42 ± 0.04
C=CC(=C)C.O=C1C=CC(=O)O1 | CC1=CC[C@@H]2C(=O)OC(=O)[C@@H]2C1 | 0.57 ± 0.02
C=COC.NCC1=CC(=O)OC1=O | CO[C@@H]1C[C@H]2C(=O)OC(=C2CN)O1 | 2.29 ± 0.04
C=CC1=CC(=O)OC1=O.O=CO | O=C1OC(=O)[C@@H]2C1=CCO[C@H]2O | 1.66 ± 0.02
C=COC.N#CCC1=CC(=O)OC1=O | CO[C@@H]1COC2=C[C@]1(CC#N)C(=O)O2 | 2.96 ± 0.04